COc1ccc(-c2ccco2)cc1 with 5 partners: lowest calculated barriers found (gas phase, electronic energies; relative to separate molecules; ±1 kcal/mol)

| partner | products | barrier (kcal/mol) | reaction energy (kcal/mol) |
|---|---|---|---|
| formaldehyde oxide | COc1ccc(C2=C[C@H]3COO[C@H]3O2)cc1 | 2.1 | -56.4 |
| nitrone | COc1ccc(C2=C[C@H]3ON(C)C[C@H]3O2)cc1 | 16.2 | -17.1 |
| formonitrile oxide | COc1ccc([C@]23C=NO[C@H]2C=CO3)cc1 | 17.9 | -26.8 |
| borane | BC1C=CO/C1=C1\C=CC(OC)=CC1 | 24.1 | +10.9 |
| vinyl alcohol | COc1ccc(C2=CCC(CC=O)O2)cc1 | 34.1 | -15.7 |